Computed reactant, transition state and product (gas phase, no zero-point energy; ±2 kJ/mol)

Nc1ccc(S)o1 → NC(=O)/C=C\C=S

Start (Å)
C -0.200 -1.218 0.168
C -0.576 -0.715 -1.118
C -0.225 0.595 -1.152
O 0.359 0.946 0.053
C 0.350 -0.161 0.824
S -0.282 1.786 -2.409
N 0.810 0.024 2.115
H -0.330 -2.215 0.550
H -1.047 -1.251 -1.922
H -1.337 2.476 -1.954
H 1.072 -0.839 2.561
H 1.552 0.705 2.169

Saddle point (Å), 181 kJ/mol above the start
C -0.331 -1.099 0.141
C -0.659 -0.600 -1.129
C -0.197 0.716 -1.218
O 0.426 1.012 0.013
C 0.325 -0.072 0.783
S 0.139 1.800 -2.609
N 0.785 0.062 2.060
H -0.565 -2.063 0.557
H -1.185 -1.104 -1.920
H -1.063 1.509 -1.514
H 0.984 -0.797 2.538
H 1.486 0.774 2.182

Product (Å), -9 kJ/mol from the start
C -0.004 -0.712 0.008
C -0.145 -0.503 -1.315
C -0.133 0.783 -1.990
O 0.338 1.524 0.810
C 0.195 0.337 1.044
S -0.346 0.908 -3.597
N 0.218 -0.153 2.313
H -0.044 -1.736 0.362
H -0.289 -1.361 -1.960
H 0.019 1.660 -1.372
H 0.034 -1.115 2.515
H 0.301 0.502 3.069

Bond lengths, start to saddle to product (Å; atoms in order): C3–O4 1.38, 1.41, 2.93; S6–H10 1.34, 1.65, 2.38; C3–H10 2.33, 1.21, 1.08